[1,5] hydrogen shift: 18 computed examples (gas phase, no zero-point energy; closed-shell steps only)

barrier, reaction energy in kJ/mol
CC(=S)/N=C\C(C)Br>>C/C(S)=N/C=C(\C)Br  118 ± 2  2 ± 2
NC/C=C(/S)OC(=O)Br>>[NH3+]C/C=C(/[S-])OC(=O)Br  189 ± 3  70 ± 3
O=C/C(=C\[SiH3])NCF>>O/C=C(\C=[SiH2])NCF  197 ± 2  125 ± 2
C/C(CO)=N\C1=C=COCO1>>C=C(CO)/N=C1\C=COCO1  45 ± 3  -185 ± 3
C=C(C=N)/C(OC)=C(/C)O>>CO/C(C(C)=O)=C(\C)C=N  265 ± 3  -18 ± 3
C=C(N)/C=C(\C)CO>>C=C(/C=C(\C)N)CO  153 ± 2  -1 ± 2
C/C=C1\N=CCN1C#N>>C=CC1=NCCN1C#N  376 ± 3  -2 ± 3
CC/C(=N\C)C(=O)C1C=N1>>C=N/C(CC)=C(/O)C1C=N1  370 ± 3  39 ± 3
C=C(C=N)/C(OC)=C(/C)O>>CO/C(C(C)=O)=C(/C)C=N  124 ± 3  -24 ± 3
C=C(NCC)/C(Cl)=C/C>>C=C/C(Cl)=C(\C)NCC  302 ± 3  -6 ± 3
CC1=NCO/C1=C\N>>Cc1ncoc1CN  312 ± 2  -32 ± 2
C=CC(=N)C(=C=O)/C(N)=N\C>>C=CC(=N)/C(C=O)=C(\N)N=C  104 ± 3  -9 ± 3
C#C/C(N)=C\C>>C=C=C(N)C=C  196 ± 2  4 ± 2
CC1=NCO/C1=C\N>>CC1=C(C=N)OCN1  356 ± 2  56 ± 2
C=C=C=C(P)Br>>CC#CC(=P)Br  194 ± 2  -51 ± 2
C#CC(=C)C#CO>>C#CC(C)=C=C=O  252 ± 1  -80 ± 1
C=NC(=O)/C=C\N>>C=N/C(O)=C/C=N  46 ± 2  35 ± 2
CCN/C=C/C(=S)N(C)SC>>C=[N+](SC)/C([S-])=C\CNCC  300 ± 3  195 ± 3